[R]C#C with imidazole (addition): calculated barriers against R (gas phase, no zero-point energy; relative to separate molecules; lowest routes found; ±0.6 kcal/mol)

R = fluoromethyl: C#CCF.c1c[nH]cn1 → FC/C=C/C1C=NC=N1

R,barrier / kcal/mol,reaction energy / kcal/mol
H,51.2,-21.4
fluoromethyl,51.4,-23.0
isopropyl,51.5,-19.4
phenyl,52.2,-20.1
aminomethyl,52.6,-19.9